Calculated reactions, lowest barriers found (electronic energies, gas phase; reactants and products apart; closed-shell steps only; machine-learned potential)

Reactions of NC(=C=NS)/C(S)=C/O

| product | barrier (kJ/mol) | reaction energy (kJ/mol) | kind |
|---|---|---|---|
| [NH2+]=C(/C=N\S)/C([S-])=C/O | 88 ± 3 | -73 ± 9 | [1,4] hydrogen shift |

* * *

Reactions of CC(N)(Cl)CBO

| product | barrier (kJ/mol) | reaction energy (kJ/mol) | kind |
|---|---|---|---|
| CC(=[NH2+])C[BH-](O)Cl | 40 ± 2 | 2 ± 2 | [1,3] shift of a group |
| CC(=N)CBO.Cl | 108 ± 2 | 60 ± 2 | loss of hydrogen chloride |
| C=C(C)Cl.NBO | 180 ± 2 | -1 ± 2 |  |
| CC(C)(Cl)NBO | 317 ± 2 | -80 ± 2 |  |

* * *

Reactions of CC(Br)C=C=N.CSC1(C)CC1

| product | barrier (kJ/mol) | reaction energy (kJ/mol) | kind |
|---|---|---|---|
| Br.C=C(CCC(C)C=C=N)SC | 189 ± 4 | -39 ± 4 |  |
| CS[C@]1(C)CC[C@@H]([C@@H](C)Br)C1=N | 251 ± 4 | -239 ± 4 |  |

* * *

Reactions of C=C1CCC1(C)CCl

| product | barrier (kJ/mol) | reaction energy (kJ/mol) | kind |
|---|---|---|---|
| C=C1CCC(C)(Cl)C1 | 224 ± 2 | -95 ± 2 |  |
| C=C1CCCC1(C)Cl | 244 ± 2 | -91 ± 2 |  |
| C=C(C)CCl.C=C=C | 287 ± 2 | 138 ± 2 | retro-[2+2] cycloaddition |
| C=C(CC)/C(C)=C/Cl | 427 ± 2 | -27 ± 2 |  |
| C#CC(C)(CC)CCl | 441 ± 2 | 38 ± 2 |  |

* * *

Reactions of OCC/C=C\[CH+][SiH3]

| product | barrier (kJ/mol) | reaction energy (kJ/mol) | kind |
|---|---|---|---|
| [OH+]=CC/C=C\C[SiH3] | 79 ± 2 | -58 ± 2 | [1,5] hydrogen shift |

* * *

Reactions of CNC(COC)C(=S)Cl

| product | barrier (kJ/mol) | reaction energy (kJ/mol) | kind |
|---|---|---|---|
| CN[C@]1(COC)S[C@H]1Cl | 169 ± 3 | -7 ± 3 |  |
| CNC(=C=S)COC.Cl | 207 ± 3 | 89 ± 3 | loss of hydrogen chloride |
| COC[C@H]1N(C)[C@]1(S)Cl | 263 ± 9 | 66 ± 3 |  |
| C/N=C\COC.S=CCl | 296 ± 9 | 104 ± 3 |  |
| C/N=C/C(=S)Cl.COC | 436 ± 3 | 79 ± 3 |  |

* * *

Reactions of C=C(CO)CP.CCC1OCP1

| product | barrier (kJ/mol) | reaction energy (kJ/mol) | kind |
|---|---|---|---|
| CC[C@H]1OCP1[C@@](C)(CO)CP | 170 ± 4 | -108 ± 4 | addition |
| CC[C@]1(C[C@H](CO)CP)OCP1 | 365 ± 4 | -94 ± 4 | addition |

* * *

Reactions of OCC/C=C/N=C/CCF

| product | barrier (kJ/mol) | reaction energy (kJ/mol) | kind |
|---|---|---|---|
| C=CC/N=C/CCF.C=O | 212 ± 3 | 105 ± 3 | loss of formaldehyde |
| OCCC/C=N/[C@H]1C[C@H]1F | 406 ± 3 | 62 ± 3 |  |

* * *

Reactions of C[C@]1(N)P[C@H]1N.NC(O)(O)CF

| product | barrier (kJ/mol) | reaction energy (kJ/mol) | kind |
|---|---|---|---|
| C[C@]1(N)P[C@H]1N.NC(=O)CF.O | 89 ± 4 | -15 ± 4 | loss of water |

* * *

Reactions of CNC(F)N=O.NN=C=C(N)O

| product | barrier (kJ/mol) | reaction energy (kJ/mol) | kind |
|---|---|---|---|
| CNC(F)NO/C(=N\N)C(=N)O | 28 ± 4 | -265 ± 4 | addition |
| CNC(F)N(O)/C(=N\N)C(=N)O | 42 ± 4 | -246 ± 4 | addition |

* * *

Reactions of C=C/C(C)=C\S.C=N/C(C)=C\Br

| product | barrier (kJ/mol) | reaction energy (kJ/mol) | kind |
|---|---|---|---|
| C=C[C@]1(C)CN=C(C)[C@@H](Br)[C@@H]1S | 126 ± 4 | -185 ± 4 | [4+2] cycloaddition |
| C=C[C@]1(C)CN=C(C)[C@H](Br)[C@@H]1S | 129 ± 4 | -168 ± 4 | [4+2] cycloaddition |
| C=CC(C)(C=S)N(C)/C(C)=C\Br | 131 ± 4 | -18 ± 4 | addition |
| C=NC(=C)[C@H](Br)[C@@H](C)/C(C)=C\S | 171 ± 4 | -90 ± 4 | addition |

* * *

Reactions of C=C(O)[C@H](CN)C[C@H](C)NO

| product | barrier (kJ/mol) | reaction energy (kJ/mol) | kind |
|---|---|---|---|
| CC(=O)[C@H](CN)C[C@H](C)NO | 237 ± 3 | -73 ± 3 | [1,3] hydrogen shift |
| C=C(O)C(CN)CC(C)=N.O | 292 ± 3 | -124 ± 3 | loss of water |
| C=CCC(CN)C(=C)O.NO | 323 ± 3 | 89 ± 3 |  |
| C.C=C(O)C(CN)C/C=N/O | 393 ± 3 | 24 ± 3 | loss of methane |